Calculated start, saddle point and product (gas phase, no zero-point energy; ±0.6 kcal/mol)

N/C(O)=C1/COCSC1 → C=C(CSCO)C(N)=O

Reactant (Å):
N 1.988 -1.335 -1.178
C 1.227 -1.011 -0.065
O 1.876 -1.414 1.064
C 0.047 -0.370 -0.087
C -0.751 -0.084 1.143
O -0.803 1.308 1.461
C -1.456 2.025 0.448
S -0.569 2.058 -1.131
C -0.500 0.244 -1.333
H 2.747 -1.954 -0.953
H 1.463 -1.646 -1.976
H 1.558 -0.896 1.805
H -1.782 -0.437 1.002
H -0.363 -0.578 2.032
H -1.546 3.056 0.777
H -2.454 1.605 0.279
H 0.127 0.071 -2.205
H -1.508 -0.114 -1.556

Transition state (Å), 26.7 kcal/mol above it:
N 2.035 -1.200 -0.994
C 1.143 -0.840 -0.067
O 1.588 -0.364 1.037
C -0.270 -0.876 -0.315
C -0.990 -0.735 0.884
O -0.432 0.820 1.597
C -0.871 1.824 0.707
S -0.263 1.752 -1.020
C -0.734 0.019 -1.432
H 3.009 -1.016 -0.840
H 1.741 -1.714 -1.801
H 0.683 0.349 1.408
H -2.055 -0.542 0.824
H -0.694 -1.329 1.738
H -0.545 2.798 1.068
H -1.962 1.799 0.689
H -0.265 -0.178 -2.394
H -1.815 -0.042 -1.563

Product (Å), at -12.8 kcal/mol:
N 1.972 -1.613 -0.728
C 1.240 -0.767 0.032
O 1.745 -0.052 0.883
C -0.235 -0.768 -0.258
C -1.002 -1.716 0.280
O -0.402 1.511 1.743
C -0.765 2.384 0.717
S -0.114 1.971 -0.920
C -0.787 0.311 -1.154
H 2.964 -1.662 -0.579
H 1.531 -2.229 -1.382
H 0.480 1.145 1.563
H -2.073 -1.715 0.130
H -0.582 -2.494 0.900
H -0.404 3.404 0.884
H -1.854 2.403 0.673
H -0.541 0.082 -2.192
H -1.873 0.331 -1.067

Bond lengths, start to saddle to product (Å; atoms in order): O3-H12 0.96, 1.21, 1.87; C5-O6 1.43, 1.80, 3.59; O6-H12 3.25, 1.23, 0.97


ON1CC[SiH2]/C1=C\F → [O-][N+]1=C(CF)[SiH2]CC1 ([1,4] hydrogen shift)

Reactant (Å):
O 0.821 0.960 1.957
N 0.632 0.719 0.582
C 1.389 -0.461 0.150
C 1.050 -0.690 -1.326
Si -0.803 -0.360 -1.377
C -0.728 0.616 0.213
C -1.723 1.112 0.947
F -2.990 1.000 0.490
H 0.342 0.249 2.415
H 2.443 -0.261 0.323
H 1.097 -1.335 0.751
H 1.574 0.044 -1.939
H 1.349 -1.683 -1.652
H -1.272 0.400 -2.547
H -1.620 -1.576 -1.212
H -1.652 1.647 1.880

Transition state (Å), 27.8 kcal/mol above it:
O 0.632 0.730 2.011
N 0.555 0.455 0.709
C 1.501 -0.494 0.113
C 1.088 -0.699 -1.349
Si -0.766 -0.357 -1.390
C -0.673 0.586 0.215
C -1.577 1.045 1.208
F -2.896 0.795 0.917
H -0.590 0.586 2.187
H 2.504 -0.094 0.222
H 1.431 -1.416 0.692
H 1.601 0.018 -1.991
H 1.359 -1.697 -1.686
H -1.214 0.440 -2.543
H -1.599 -1.565 -1.256
H -1.450 2.051 1.600

Product (Å), at -12.0 kcal/mol:
O 0.958 0.737 1.993
N 0.595 0.280 0.870
C 1.620 -0.459 0.081
C 1.111 -0.742 -1.332
Si -0.748 -0.441 -1.269
C -0.621 0.378 0.381
C -1.609 1.082 1.237
F -2.830 1.105 0.580
H -1.734 0.572 2.193
H 2.510 0.163 0.115
H 1.819 -1.366 0.647
H 1.559 -0.048 -2.043
H 1.374 -1.749 -1.648
H -1.244 0.437 -2.342
H -1.561 -1.672 -1.241
H -1.296 2.107 1.436

Bond lengths, start to saddle to product (Å; atoms in order): O1-H9 0.97, 1.24, 2.70; C7-H9 2.68, 1.46, 1.09


CO/C(C)=C(\N=C\O)NO → COC(C)C(/N=C/O)=[NH+]\[O-] ([1,4] hydrogen shift)

Reactant (Å):
C -0.574 1.372 -2.126
O -0.154 0.255 -1.355
C -0.618 0.211 -0.064
C -2.032 0.618 0.185
C 0.213 -0.252 0.889
N 1.564 -0.618 0.728
C 1.955 -1.211 -0.322
O 3.243 -1.533 -0.497
N -0.249 -0.323 2.232
O -0.036 -1.650 2.735
H -0.043 1.300 -3.070
H -0.310 2.308 -1.633
H -1.647 1.349 -2.314
H -2.298 0.367 1.205
H -2.180 1.689 0.040
H -2.694 0.094 -0.505
H 1.338 -1.520 -1.156
H 3.718 -1.204 0.278
H 0.346 0.268 2.803
H 0.884 -1.856 2.517

Transition state (Å), 33.5 kcal/mol above it:
C -0.509 0.471 -2.000
O -0.309 -0.663 -1.167
C -0.704 -0.506 0.169
C -2.052 0.162 0.372
C 0.393 -0.154 1.031
N 1.634 0.370 0.732
C 2.281 0.013 -0.300
O 3.451 0.581 -0.607
N 0.224 -0.601 2.274
O -0.839 -1.418 2.404
H -0.014 0.253 -2.944
H -0.071 1.370 -1.561
H -1.568 0.648 -2.189
H -2.317 0.148 1.424
H -2.054 1.200 0.033
H -2.817 -0.382 -0.183
H 1.981 -0.750 -1.007
H 3.628 1.249 0.067
H 1.032 -0.789 2.853
H -0.944 -1.539 1.165

Product (Å), at -2.0 kcal/mol:
C -0.458 0.435 -1.930
O -0.335 -0.790 -1.231
C -0.739 -0.761 0.126
C -2.027 0.015 0.366
C 0.374 -0.282 1.040
N 1.594 0.292 0.723
C 2.217 0.030 -0.354
O 3.391 0.614 -0.617
N 0.183 -0.421 2.330
O -0.816 -0.969 2.903
H 0.052 0.295 -2.880
H 0.011 1.264 -1.394
H -1.500 0.684 -2.121
H -2.337 -0.145 1.395
H -1.893 1.082 0.204
H -2.801 -0.354 -0.304
H 1.901 -0.649 -1.134
H 3.588 1.197 0.128
H 0.942 -0.072 2.919
H -0.921 -1.803 0.398

Changing bonds at start, saddle and product (Å; atoms numbered as listed): O10-H20 0.97, 1.25, 2.64; C3-H20 3.63, 1.45, 1.09